Lowest calculated barriers found (gas phase, electronic energies; products apart)

Reactant: CNC#CP(O)C(C)C
Product: CN=C=C=PC(C)C.O
Barrier: 207 ± 3 kJ/mol
Reaction energy: 125 ± 3 kJ/mol

Reactant: CNC#CP(O)C(C)C
Product: C#CNC.CC(C)P=O
Barrier: 210 ± 3 kJ/mol
Reaction energy: 126 ± 3 kJ/mol

Reactant: CNC#CP(O)C(C)C
Product: C/N=C\C#P(O)C(C)C
Barrier: 303 ± 3 kJ/mol
Reaction energy: 113 ± 3 kJ/mol

* * *

Reactant: BC/C=C1\CSC1(S)CN
Product: BC/C=C(\CS)C(=S)CN
Barrier: 161 ± 3 kJ/mol
Reaction energy: 1 ± 3 kJ/mol

Reactant: BC/C=C1\CSC1(S)CN
Product: BCCC1(C(=S)CN)CS1
Barrier: 213 ± 3 kJ/mol
Reaction energy: 7 ± 3 kJ/mol

Reactant: BC/C=C1\CSC1(S)CN
Product: BCC/C(C=S)=C(\S)CN
Barrier: 287 ± 3 kJ/mol
Reaction energy: 5 ± 3 kJ/mol

* * *

Reactant: C=C(OC)OC(C)=O
Product: COC(=O)CC(C)=O
Barrier: 168 ± 1 kJ/mol
Reaction energy: -80 ± 1 kJ/mol

Reactant: C=C(OC)OC(C)=O
Product: C=C=O.COC(C)=O
Barrier: 214 ± 1 kJ/mol
Reaction energy: 26 ± 1 kJ/mol

Reactant: C=C(OC)OC(C)=O
Product: C#COC.CC(=O)O
Barrier: 247 ± 1 kJ/mol
Reaction energy: 165 ± 1 kJ/mol

Reactant: C=C(OC)OC(C)=O
Product: C#COC(C)=O.CO
Barrier: 361 ± 1 kJ/mol
Reaction energy: 201 ± 1 kJ/mol